Easiest reactions found, calculated (electronic energies, gas phase)

Start: C1CCC2CN=C2C1

| product | barrier (kcal/mol) | reaction energy (kcal/mol) | kind |
|---|---|---|---|
| C=NC1=CCCCC1 | 33 ± 1 | -5 ± 1 | ring opening |
| C=CCCCCC#N | 55 ± 2 | -8 ± 1 |  |
| C=CCC1CNC1=C | 64 ± 1 | +22 ± 1 |  |